Computed reactions, easiest found (electronic energies, gas phase; machine-learned potential, ±0.6 kcal/mol)

reactant: [BH3-]/[O+]=C(/C)OC(C)=O
product: BO[C@]1(C)O[C@@H](C)O1
reaction energy: -13.0 kcal/mol
barrier: 29.1 kcal/mol